Retro-[2+2] cycloaddition: 6 computed examples (electronic energies, gas phase; products apart; closed-shell steps only)

(reaction energy; eV)
C[Si](C)(C)C1=CC(CN)C1>>C#C[Si](C)(C)C.C=CCN  1.03 ± 0.03
CCC1=C(C=N)OC1>>C=O.CCC#CC=N  0.94 ± 0.03
C1=C(C2CC2)CC1>>C#CC1CC1.C=C  1.43 ± 0.01
C[C@@]1(F)C[C@H](P)N1O>>C=C(C)F.O/N=C/P  0.69 ± 0.02
BrC1=CC(C2CC2)C1>>C#CBr.C=CC1CC1  1.76 ± 0.02
C[C@@H]1SC[C@H]1CBr>>C=CCBr.CC=S  1.21 ± 0.02